Computed reactant, transition state and product (gas phase, no zero-point energy; ±2 kJ/mol)

C=C(O)CC(=N)CN → CC1(O)C/C(=C/N)N1

Start (Å)
C 0.439 -2.058 -2.170
C 0.584 -1.704 -0.892
O 1.731 -1.963 -0.218
C -0.511 -1.050 -0.091
C -0.039 0.215 0.583
N 0.993 0.174 1.326
C -0.829 1.473 0.303
N -0.335 2.601 1.072
H -0.496 -1.884 -2.678
H 1.246 -2.540 -2.701
H 1.760 -1.370 0.555
H -1.359 -0.846 -0.743
H -0.843 -1.743 0.686
H 1.207 1.113 1.666
H -1.889 1.248 0.465
H -0.723 1.687 -0.763
H -0.764 2.637 1.985
H -0.537 3.473 0.609

Saddle point (Å), 272 kJ/mol above the start
C 0.330 -0.777 -1.763
C 0.442 -1.543 -0.573
O 1.574 -2.158 -0.261
C -0.602 -1.302 0.441
C -0.238 0.129 0.892
N 0.798 0.130 1.677
C -0.798 1.171 0.133
N -0.258 2.489 0.325
H -0.592 -0.934 -2.316
H 1.213 -0.749 -2.390
H 1.660 -2.161 0.704
H -1.597 -1.320 -0.003
H -0.545 -1.981 1.286
H 1.021 1.096 1.922
H -1.817 1.045 -0.230
H 0.040 0.289 -1.225
H -0.849 3.056 0.920
H -0.148 2.983 -0.546

Product (Å), +35 kJ/mol from the start
C 1.065 -1.002 -1.705
C 0.626 -1.122 -0.267
O 1.321 -2.195 0.296
C -0.916 -1.065 -0.061
C -0.666 0.347 0.398
N 0.742 0.131 0.514
C -1.366 1.461 0.592
N -0.749 2.692 0.916
H 0.866 -1.931 -2.235
H 2.136 -0.803 -1.744
H 1.209 -2.129 1.248
H -1.524 -1.208 -0.951
H -1.245 -1.739 0.729
H 1.358 0.845 0.143
H -2.433 1.477 0.434
H 0.528 -0.189 -2.192
H 0.063 2.564 1.503
H -1.382 3.327 1.374

Bond lengths, start to saddle to product (Å; atoms in order): C7–H16 1.09, 1.82, 3.75; C1–H16 4.17, 1.23, 1.09; C2–N6 2.93, 2.83, 1.48


N#CN1CSC=C1Cl → N#C[S+]1[CH-]C(Cl)=NC1

Start (Å)
N -0.990 -2.862 -0.111
C -0.700 -1.763 0.119
N -0.381 -0.500 0.464
C 0.993 -0.213 0.884
S 1.731 0.832 -0.423
C 0.112 1.352 -0.859
C -0.843 0.561 -0.366
Cl -2.517 0.675 -0.638
H 0.964 0.355 1.811
H 1.555 -1.132 1.009
H -0.054 2.211 -1.484

Saddle point (Å), 229 kJ/mol above the start
N 0.173 -2.715 -1.308
C 0.232 -1.707 -0.725
N -0.650 -0.435 0.810
C 0.731 -0.182 1.135
S 1.392 0.460 -0.414
C -0.069 1.242 -0.682
C -1.057 0.562 0.024
Cl -2.719 0.801 -0.272
H 0.792 0.616 1.884
H 1.263 -1.075 1.434
H -0.219 1.951 -1.478

Product (Å), +137 kJ/mol from the start
N 1.183 -2.355 -1.760
C 1.164 -1.363 -1.159
N -0.932 -0.181 1.199
C 0.491 -0.256 1.263
S 1.150 0.304 -0.386
C -0.287 1.070 -0.699
C -1.278 0.536 0.191
Cl -2.926 0.932 -0.068
H 0.894 0.466 1.979
H 0.873 -1.255 1.450
H -0.460 1.620 -1.605

Bond lengths, start to saddle to product (Å; atoms in order): C2–N3 1.35, 2.18, 3.37; C2–S5 3.60, 2.48, 1.84


BCC(C)(O)O → CC(=O)C[BH2-][OH2+]

Start (Å)
B 1.309 -0.716 1.325
C -0.173 -0.362 0.996
C -0.428 0.391 -0.297
C -0.087 -0.400 -1.542
O -1.787 0.747 -0.441
O 0.362 1.561 -0.196
H 1.604 -1.019 2.438
H 2.151 -0.738 0.485
H -0.725 -1.311 0.973
H -0.615 0.200 1.825
H -0.718 -1.283 -1.611
H 0.958 -0.699 -1.523
H -0.267 0.217 -2.422
H -2.041 1.230 0.350
H 0.217 2.075 -0.996

Saddle point (Å), 190 kJ/mol above the start
B 1.302 -0.579 1.294
C -0.232 -0.589 1.022
C -0.698 0.133 -0.215
C -0.246 -0.426 -1.537
O -1.862 0.736 -0.180
O 0.114 1.705 -0.042
H 1.712 -0.760 2.396
H 2.083 -0.439 0.406
H -0.518 -1.646 0.908
H -0.808 -0.222 1.871
H -0.825 -1.333 -1.711
H 0.811 -0.680 -1.540
H -0.478 0.275 -2.335
H -1.087 1.728 -0.090
H 0.491 1.988 -0.882

Product (Å), -76 kJ/mol from the start
B 1.204 0.341 0.910
C -0.112 -0.606 0.723
C -0.809 -0.171 -0.509
C -0.919 -1.116 -1.666
O -1.227 0.986 -0.614
O 0.506 1.814 1.051
H 1.803 0.158 1.931
H 1.895 0.409 -0.078
H 0.161 -1.659 0.682
H -0.770 -0.447 1.580
H -1.486 -1.997 -1.367
H 0.083 -1.456 -1.931
H -1.389 -0.633 -2.517
H -0.279 1.764 0.426
H 1.098 2.503 0.742

Bond lengths, start to saddle to product (Å; atoms in order): C3–O6 1.42, 1.78, 2.85; O5–H14 0.96, 1.26, 1.61; B1–O6 2.90, 2.90, 1.64; O6–H14 2.49, 1.20, 1.00